Calculated reactions, lowest barriers found (gas phase, electronic energies; relative to the pair in contact; products in contact; ±0.7 kcal/mol)

reaction, barrier, reaction energy (kcal/mol)
C/C=C1/C=CC=[O+]1.O -> CC(O)C1=[O+]C=CC1 | 36 | 10
C/C=C1/C=CC=[O+]1.O -> C/C=C1/C=CC(O)[OH+]1 | 43 | 20
C#CCOP(=O)([O-])O.CO -> [CH-]=C(COP(=O)(O)O)OC | 36 | 33
C#CCOP(=O)([O-])O.CO -> C#CCOC.O=P([O-])(O)O | 75 | 3
C#CCOP(=O)([O-])O.CO -> C=C=CCO.O=P([O-])(O)O | 76 | -7